Calculated reactions (gas phase, no zero-point energy; closed-shell steps only)

reactant: N#C[C@H](Br)[C@@H:3]([CH2:2]C#[CH:1])[CH3:4]
product: C(=[CH2:1])=[CH2:2].N#CC(Br)[CH:3]=[CH2:4]
bonds: broken C2-C3, C4-H5; formed C1-H5
barrier: 262 ± 3 kJ/mol

reactant: C#C[CH2:1][C@@H:2](C)[C@@H:3](Br)C#[N:4]
product: Br[CH:3]=C=[NH:4].C#C/[CH:1]=[CH:2]\C
bonds: broken C1-H5, C2-C3; formed N4-H5
barrier: 302 ± 3 kJ/mol

---

reactant: CC[CH:2](C=[CH2:1])[N:3]1C=[C:4]1CC
product: CC/[CH:2]=C/[CH2:1][C:4]1(CC)C=[N:3]1
bonds: broken C2-N3; formed C1-C4
barrier: 101 ± 3 kJ/mol

reactant: C=[CH:1][CH:2](CC)[N:3]1C=[C:4]1CC
product: C=[C:1]=[CH:2]CC.CC[CH:4]1C=[N:3]1
bonds: broken C1-H5, C2-N3; formed C4-H5
barrier: 184 ± 3 kJ/mol

reactant: C=[CH:1][CH:2](CC)[N:3]1C(CC)=[CH:4]1
product: C=[CH:1]/[CH:4]=C(CC)\[N:3]=[CH:2]\CC
bonds: broken C1-C2, N3-C4; formed C1-C4
barrier: 282 ± 9 kJ/mol

---

reactant: CC1=C(C)[CH:2]2C[P:1]12
product: CC1=[P:1]C[CH:2]=C1C
bonds: broken P1-C2
barrier: 105 ± 9 kJ/mol

reactant: CC1=[C:1](C)[CH:4]2[P:2]1[CH2:3]2
product: CC1=[P:2][C:1]1(C)[CH:4]=[CH2:3]
bonds: broken P2-C3, P2-C4; formed C1-P2
barrier: 168 ± 9 kJ/mol

reactant: CC1=C([CH3:1])[CH:3]2C[P:2]12
product: CC1=[P:2]C[CH2:3]C1=[CH2:1]
bonds: broken C1-H4, P2-C3; formed C3-H4
barrier: 284 ± 2 kJ/mol